Substituent effects on [R]C1=CC2CCC1C2 (retro-[4+2] cycloaddition), computed (gas phase, no zero-point energy; lowest routes found)

R = amino: NC1=C[C@@H]2CC[C@H]1C2 → C=C.NC1=CCC=C1

barrier, eV
CSC1=C[C@@H]2CC[C@H]1C2 → C=C.CSC1=CCC=C1: 2.25 ± 0.03
COC1=C[C@@H]2CC[C@H]1C2 → C=C.COC1=CCC=C1: 2.16 ± 0.02
CC1=C[C@@H]2CC[C@H]1C2 → C=C.CC1=CCC=C1: 2.10 ± 0.01
NC1=C[C@@H]2CC[C@H]1C2 → C=C.NC1=CCC=C1: 2.10 ± 0.02
C=C(C)C1=C[C@@H]2CC[C@H]1C2 → C=C.C=C(C)C1=CCC=C1: 2.14 ± 0.02
NC(=O)C1=C[C@@H]2CC[C@H]1C2 → C=C.NC(=O)C1=CCC=C1: 2.05 ± 0.03
CN(C)C1=C[C@@H]2CC[C@H]1C2 → C=C.CN(C)C1=CCC=C1: 2.20 ± 0.03
[SiH3]C1=C[C@@H]2CC[C@H]1C2 → C=C.[SiH3]C1=CCC=C1: 2.10 ± 0.02
FC(F)(F)C1=C[C@@H]2CC[C@H]1C2 → C=C.FC(F)(F)C1=CCC=C1: 2.10 ± 0.03
FC(F)(F)OC1=C[C@@H]2CC[C@H]1C2 → C=C.FC(F)(F)OC1=CCC=C1: 2.10 ± 0.04
COC(=O)C1=C[C@@H]2CC[C@H]1C2 → C=C.COC(=O)C1=CCC=C1: 2.05 ± 0.02
SC1=C[C@@H]2CC[C@H]1C2 → C=C.SC1=CCC=C1: 2.10 ± 0.02
N#CC1=C[C@@H]2CC[C@H]1C2 → C=C.N#CC1=CCC=C1: 2.07 ± 0.03
C[Si](C)(C)C1=C[C@@H]2CC[C@H]1C2 → C=C.C[Si](C)(C)C1=CCC=C1: 2.10 ± 0.03
O=CC1=C[C@@H]2CC[C@H]1C2 → C=C.O=CC1=CCC=C1: 2.10 ± 0.02
NCC1=C[C@@H]2CC[C@H]1C2 → C=C.NCC1=CCC=C1: 2.11 ± 0.03
C1=C[C@H]2CC[C@@H]1C2 → C1=CCC=C1.C=C: 2.05 ± 0.01
N#CCC1=C[C@@H]2CC[C@H]1C2 → C=C.N#CCC1=CCC=C1: 2.11 ± 0.03
ClC1=C[C@@H]2CC[C@H]1C2 → C=C.ClC1=CCC=C1: 2.07 ± 0.02
BrC1=C[C@@H]2CC[C@H]1C2 → BrC1=CCC=C1.C=C: 2.07 ± 0.02
FC1=C[C@@H]2CC[C@H]1C2 → C=C.FC1=CCC=C1: 2.07 ± 0.02
CC(=O)OC1=C[C@@H]2CC[C@H]1C2 → C=C.CC(=O)OC1=CCC=C1: 2.11 ± 0.02
CC(=O)CC1=C[C@@H]2CC[C@H]1C2 → C=C.CC(=O)CC1=CCC=C1: 2.12 ± 0.02
FCC1=C[C@@H]2CC[C@H]1C2 → C=C.FCC1=CCC=C1: 2.09 ± 0.03
OB(O)C1=C[C@@H]2CC[C@H]1C2 → C=C.OB(O)C1=CCC=C1: 2.07 ± 0.03
CC(C)C1=C[C@@H]2CC[C@H]1C2 → C=C.CC(C)C1=CCC=C1: 2.12 ± 0.02